Easiest reactions found, calculated (gas phase, no zero-point energy; reactants and products apart; closed-shell steps only; from a machine-learned potential, ±0.6 kcal/mol)

reactant: C=C(N)SC(=O)CNO
product: C=C=N.ONCC(O)=S
barrier: 38.4 kcal/mol
reaction energy: 32.0 kcal/mol

reactant: C=C(N)SC(=O)CNO
product: CC(N)=S.O=C=CNO
barrier: 48.7 kcal/mol
reaction energy: 22.0 kcal/mol

reactant: C=C(N)SC(=O)CNO
product: C=C(N)SC(=O)C=N.O
barrier: 53.9 kcal/mol
reaction energy: -23.6 kcal/mol

reactant: C#[N+][O-].CC1CO1
product: C[C@H]1O[C@@H]1/C=N\O
barrier: 42.8 kcal/mol
reaction energy: -35.9 kcal/mol

reactant: C#[N+][O-].CC1CO1
product: [CH]N1OCC(C)O1
barrier: 60.8 kcal/mol
reaction energy: 22.3 kcal/mol

reactant: C=CO.CSC1CO1
product: CS[C@H]1CC[C@H](O)O1
barrier: 57.0 kcal/mol
reaction energy: -54.2 kcal/mol

reactant: C=CO.CSC1CO1
product: CS[C@]1([C@H](C)O)CO1
barrier: 80.5 kcal/mol
reaction energy: -28.5 kcal/mol

reactant: C=CO.CSC1CO1
product: CSC1(CCO)CO1
barrier: 91.9 kcal/mol
reaction energy: -23.4 kcal/mol

reactant: C=COC.NC1CO1
product: CO[C@H]1CC[C@@H](N)O1
barrier: 59.6 kcal/mol
reaction energy: -53.8 kcal/mol

reactant: C=COC.NC1CO1
product: C=CO.COCC=N
barrier: 80.4 kcal/mol
reaction energy: -9.8 kcal/mol

reactant: CN(C)C1CO1.O=COO
product: C[N+](C)([O-])C1CO1.O=CO
barrier: 10.1 kcal/mol
reaction energy: -14.7 kcal/mol

reactant: C=CC(=C)OC.CC#CC1CO1
product: COC1=CCC(C)=C(C2CO2)C1
barrier: 27.1 kcal/mol
reaction energy: -57.9 kcal/mol

reactant: C=CC(=C)OC.CC#CC1CO1
product: C=C=C(C/C(=C/C)C1CO1)OC
barrier: 44.4 kcal/mol
reaction energy: -18.6 kcal/mol